Lowest calculated barriers found (gas phase, no zero-point energy; products apart; closed-shell steps only)

reaction, reaction energy, barrier (kcal/mol)
C/C=C1/CN=COC1>>C=C=CC.C=NC=O  42.9 ± 0.6  63.2 ± 0.6
C=C(SBC)SCN>>C=N.CBSC(C)=S  18.1 ± 0.6  37.2 ± 0.6
CC#C[C@H]1[C@@H]2[C@H]1[C@H]2C(F)(F)F>>CC#C/C=C/C=C/C(F)(F)F  -30.1 ± 0.8  43.6 ± 0.8
CC#C[C@H]1[C@@H]2[C@H]1[C@H]2C(F)(F)F>>CC#C/C=C\C=C\C(F)(F)F  -30.4 ± 0.8  49.8 ± 2.1
CC#C[C@H]1[C@@H]2[C@H]1[C@H]2C(F)(F)F>>C=C=C=C[C@@H]1C[C@H]1C(F)(F)F  -9.9 ± 0.8  66.9 ± 0.8
CC#C[C@H]1[C@@H]2[C@H]1[C@H]2C(F)(F)F>>CC=C=CC1C=C1C(F)(F)F  12.1 ± 0.8  68.0 ± 0.8
CC#C[C@H]1[C@@H]2[C@H]1[C@H]2C(F)(F)F>>CC#C[C@H]1[C@H]2C(=C(F)F)[C@@H]12.F  42.6 ± 0.8  86.3 ± 0.8
OC[C@H]1[C@@H]2[C@@H](OC(F)(F)F)[C@H]12>>OC/C=C/C=C/OC(F)(F)F  -27.6 ± 0.8  53.1 ± 0.8
OC[C@H]1[C@@H]2[C@@H](OC(F)(F)F)[C@H]12>>C[C@]1(O)[C@@H]2[C@@H](OC(F)(F)F)[C@@H]21  -3.6 ± 0.8  102.0 ± 0.8
CO[C@@H]1[C@H]2[C@H](CC(C)=O)[C@@H]12>>COC1C=C(CC(C)=O)C1  -19.4 ± 0.4  70.4 ± 0.4
CO[C@@H]1[C@H]2[C@H](CC(C)=O)[C@@H]12>>COCC1C=C1CC(C)=O  6.4 ± 0.4  70.7 ± 0.4
CS[C@H]1[C@@H]2[C@H](c3ccccc3)[C@H]12>>CSC1=CC1/C=C1/C=CC=CC1  31.4 ± 0.8  66.0 ± 0.9
CO[C@H]1[C@@H]2[C@@H](c3ccco3)[C@H]12>>COCC1C=C1c1ccco1  3.9 ± 0.5  71.8 ± 0.5
CO[C@H]1[C@@H]2[C@@H](c3ccco3)[C@H]12>>CO[C@@H]1[C@H]2/C(=C/C=C\C=O)[C@@H]12  18.9 ± 0.5  89.0 ± 0.4
CO[C@H]1[C@@H]2[C@@H](c3ccco3)[C@H]12>>C=C=CC(=O)[C@@H]1[C@H]2[C@H](OC)[C@@H]12  26.6 ± 0.5  89.4 ± 0.5
COC[C@H]1[C@H]2C[C@@H]12>>C=C/C=C/COC  -28.0 ± 0.3  42.8 ± 0.3
COC[C@H]1[C@H]2C[C@@H]12>>C=C[C@@H]1C[C@@H]1OC  -19.1 ± 0.3  77.5 ± 2.0
COC[C@H]1[C@H]2C[C@@H]12>>C=O.C[C@H]1[C@H]2C[C@@H]12  8.1 ± 0.3  85.3 ± 2.0
CC(C)[C@@H]1[C@H]2[C@@H](O)[C@@H]12>>CC(C)[C@@H]1C[C@H]1C=O  -31.2 ± 0.3  41.6 ± 0.3
CC(C)[C@@H]1[C@H]2[C@@H](O)[C@@H]12>>CC(C)/C=C/C=C/O  -29.7 ± 0.3  41.7 ± 0.3
O=C(O)[C@@H]1[C@@H]2[C@@H](C3CC3)[C@H]12>>OC(O)=CC1C=C1C1CC1  26.7 ± 0.4  66.1 ± 0.5
O=C(O)[C@@H]1[C@@H]2[C@@H](C3CC3)[C@H]12>>CC/C=C1/[C@@H]2[C@H](C(=O)O)[C@H]12  0.3 ± 0.4  78.3 ± 2.0
Cl[C@H]1[C@H]2C[C@@H]12>>ClC1C=CC1  -15.2 ± 0.3  40.3 ± 0.3
Cl[C@H]1[C@H]2C[C@@H]12>>C=C/C=C/Cl  -25.1 ± 0.4  43.5 ± 0.4
Cl[C@H]1[C@H]2C[C@@H]12>>C1=CC=C1.Cl  39.8 ± 0.4  56.0 ± 0.3
Cl[C@H]1[C@H]2C[C@@H]12>>C=C/C=C\Cl  -25.4 ± 0.3  64.6 ± 2.0
OCC[C@H]1[C@@H]2[C@@H](c3ccco3)[C@H]12>>C=O.C[C@H]1[C@@H]2[C@@H](c3ccco3)[C@H]12  18.5 ± 0.5  92.2 ± 0.5